Calculated relative energies of isomers, kcal/mol (gas phase, electronic energies; best shapes found; machine-learned potential, ±0.6 kcal/mol)

isomer,energy
CC/C(F)=C1/N=CC1C,0.0
C/C=C/N=C=C(F)CC,6.5
CCC#C/N=C\C(C)F,7.2

isomer,energy
C[C@@H]1N(O)[C@]1(F)C#N,0.0
CC(N=O)C(F)=C=N,21.9
C=CN(O)C(F)=C=N,23.9